Computed barriers for different R in [R]c1ccccn1 with vinyl alcohol (addition) (gas phase, no zero-point energy; relative to separate molecules; lowest routes found; machine-learned potential, ±0.7 kcal/mol)

R = cyanomethyl: C=CO.N#CCc1ccccn1 → N#CCC1=CC(CC=O)CC=N1

| R | barrier (kcal/mol) | reaction energy (kcal/mol) |
|---|---|---|
| cyanomethyl | 44.0 | -0.2 |
| chloromethyl | 44.1 | 1.4 |
| mercapto | 44.5 | 1.7 |
| bromo | 45.0 | 2.5 |
| H | 45.2 | 0.7 |
| chloro | 45.4 | 3.1 |